Isomers, calculated energies in kcal/mol (gas phase, no zero-point energy; best shapes found; ±0.5 kcal/mol)

| isomer | energy |
|---|---|
| N=CP(F)CC=O | 0.0 |
| N=C1C(O)CP1F | 3.5 |
| ONC1=CCP1F | 37.3 |
| ONC1C=CP1F | 41.8 |
| FP1C[C@@H]2ON[C@@H]21 | 54.6 |